Easiest calculated reactions found for O=S(=O)(Cl)CCF, by partner (gas phase, no zero-point energy; reactants and products apart; closed-shell steps only; ±3 kJ/mol)

| partner | products | barrier (kJ/mol) | reaction energy (kJ/mol) |
|---|---|---|---|
| methylamine | CNS(=O)(=O)CCF.Cl | 92 | -38 |
| hydroxylamine | Cl.O=S(=O)(CCF)NO | 100 | -31 |
| hydrazine | Cl.NNS(=O)(=O)CCF | 107 | -37 |
| hydrogen fluoride | O=S(O)(F)(Cl)CCF | 144 | 122 |
| acetic acid | CC(O)(O)OS(=O)(Cl)=CCF | 192 | 176 |
| hydrogen bromide | Cl.O=S(=O)(Br)CCF | 200 | -9 |
| formic acid | Cl.O=COS(=O)(=O)CCF | 220 | 13 |
| hydrogen cyanide | N=COS(=O)(Cl)=CCF | 226 | 176 |
| 2-methoxybutadiene | CO/C(C)=C/CC(F)CS(=O)(=O)Cl | 231 | -91 |
| methyl azide | CN1N=NS(=O)(Cl)(CCF)O1 | 290 | 263 |